Loss of hydrogen chloride, calculated barrier and reaction energy (gas phase, no zero-point energy; products apart; closed-shell steps only; ±0.6 kcal/mol)

(barrier, reaction energy; kcal/mol)
CB[C@H](OC)[C@H](S)Cl → CBC(C=S)OC.Cl: 39.2, +14.8
CC/C(=N/O)C(F)(Cl)C(N)=O → CC/C(N=O)=C(\F)C(N)=O.Cl: 41.2, +29.1
COC(C)(Cl)CF → CO/C(C)=C/F.Cl: 41.7, +21.6
C=CO[C@]1(Cl)C(=O)N[C@]1(C)Cl → C=COC1(Cl)C(=O)N=C1C.Cl: 43.7, +23.0
C/C=C1/CCC(Cl)O1 → C/C=C1/CC=CO1.Cl: 44.4, +20.6
CC(Cl)=C=C(C)C(C)N → CC#C/C(C)=C(\C)N.Cl: 53.1, +7.2
C=C=C1O[C@H](N)CC[C@@]1(Cl)Br → C#CC1=C(Br)CCC(N)O1.Cl: 54.2, +11.2
CC[C@H](OC)[Si@@H](O)[C@@](C)(O)Cl → CCC(OC)/[Si](O)=C(/C)O.Cl: 57.2, +49.6
C[Si@H]1C[C@H](Cl)CC[C@]1(C)N → C[Si@H]1CC=CC[C@]1(C)N.Cl: 58.6, +20.9
C=NC1=NOCCC1Cl → C=NC1=NOCC=C1.Cl: 59.3, +18.0
CC(C)(F)C(Cl)C1CC1 → CC(C)(F)C=C1CC1.Cl: 67.5, +29.3
C[C@H]1C(=O)O[C@H]1CCl → C=C1OC(=O)C1C.Cl: 70.8, +18.3